Calculated start, saddle point and product (gas phase, electronic energies; machine-learned potential, ±0.6 kcal/mol)

[O-]CC(S)Br → O=CCS.[Br-] (loss of bromide)

9
reactant, positions in Å
O -0.82 -0.48 -1.96
C -0.67 0.28 -0.89
C 0.28 -0.33 0.17
Br -0.54 -1.89 1.06
S 0.76 0.93 1.39
H -0.17 1.28 -1.08
H -1.60 0.54 -0.32
H 1.15 -0.75 -0.32
H 1.31 0.09 2.28

9
transition state, 11.3 kcal/mol above the reactant
O -1.08 -0.37 -1.92
C -0.75 0.21 -0.85
C 0.39 -0.19 0.00
Br -0.03 -2.22 1.19
S 0.81 0.95 1.34
H 0.14 1.10 -0.97
H -1.50 0.77 -0.25
H 1.21 -0.64 -0.52
H 0.51 0.07 2.30

9
product, -56.3 kcal/mol relative to the reactant
O -1.27 0.55 -1.92
C -0.85 0.12 -0.87
C 0.57 0.27 -0.41
Br -0.22 -2.23 2.00
S 0.56 1.20 1.16
H 1.15 0.82 -1.15
H -1.50 -0.43 -0.17
H 0.99 -0.71 -0.19
H 0.27 0.09 1.89

Changing bonds at start, saddle and product (Å; atoms numbered as listed): C2–H6 1.13, 1.27, 2.14; C3–Br4 1.97, 2.39, 3.56; C3–H6 2.08, 1.63, 1.09


CC(C)N=C=C=NC(=S)Br → CC(C)[N-]C(Br)=C=NC#[S+] ([1,4] shift of a group)

17
reactant, positions in Å
C -0.23 0.86 -2.44
C 0.46 0.80 -1.09
C 0.87 2.19 -0.61
N -0.51 0.27 -0.12
C -0.20 -0.70 0.59
C -0.28 -1.64 1.47
N 0.11 -2.61 2.16
C -0.75 -3.18 3.11
S -0.24 -4.22 4.22
Br -2.59 -2.64 3.01
H 0.46 1.26 -3.19
H -0.54 -0.13 -2.76
H -1.11 1.50 -2.39
H 1.33 0.15 -1.14
H 1.58 2.62 -1.32
H 1.35 2.13 0.37
H 0.01 2.84 -0.54

17
transition state, 15.5 kcal/mol above the reactant
C -0.63 0.83 -2.30
C 0.14 0.62 -1.02
C 0.56 1.93 -0.37
N -0.73 -0.07 -0.05
C -0.31 -0.93 0.71
C 0.94 -1.57 1.04
N 1.02 -2.38 2.01
C 0.09 -2.81 2.84
S -0.07 -3.75 4.08
Br -1.87 -1.78 2.12
H 0.01 1.33 -3.03
H -0.95 -0.12 -2.73
H -1.51 1.44 -2.12
H 1.03 -0.00 -1.18
H 1.17 2.50 -1.07
H 1.14 1.75 0.53
H -0.32 2.52 -0.12

17
product, 2.7 kcal/mol relative to the reactant
C -0.40 0.82 -2.32
C 0.10 0.62 -0.90
C 0.56 1.93 -0.27
N -1.02 0.12 -0.11
C -0.88 -0.86 0.68
C 0.39 -1.59 0.91
N 0.41 -2.29 1.99
C 0.68 -3.04 2.90
S 0.96 -4.00 4.09
Br -2.45 -1.45 1.64
H 0.40 1.20 -2.95
H -0.75 -0.12 -2.74
H -1.22 1.53 -2.33
H 0.93 -0.10 -0.89
H 1.35 2.37 -0.88
H 0.95 1.76 0.73
H -0.27 2.62 -0.21

Bond lengths, start to saddle to product (Å; atoms in order): C8–Br10 1.92, 2.33, 3.73; C5–Br10 3.91, 2.26, 1.94